Computed reactions and their energies (gas phase, no zero-point energy; reactants and products apart; closed-shell steps only; ±0.4 kcal/mol)

C[CH2:1]/C(F)=[N:2]/C>>C/[CH:1]=C(\F)[NH:2]C
broken C1–H3; formed N2–H3
energy change 9.9 kcal/mol

C/[N:3]=[C:2](\F)C[CH3:1]>>C[NH:3][C:2]1(F)C[CH2:1]1
broken C1–H4; formed C1–C2, N3–H4
energy change 19.4 kcal/mol

CC/[C:1]([F:2])=[N:3]/[CH3:4]>>CC[C:1]#[N:3].[F:2][CH3:4]
broken C1–F2, N3–C4; formed F2–C4
energy change 10.5 kcal/mol

C[CH2:1]/C(F)=N/[CH3:2]>>C/[CH:1]=C(/F)N=[CH2:2].[H:3][H:4]
broken C1–H3, C2–H4; formed H3–H4
energy change 41.7 kcal/mol

O=[C:3](C(O)F)[SH:4].SCCS[CH:2]=[CH2:1]>>O=[C:3]([C@@H](O)F)[C@@H:2](SCCS)[CH2:1][SH:4]
broken C3–S4; formed C1–S4, C2–C3
energy change -18.8 kcal/mol